Substituent effects on [R]CC(=S)OC (loss of formaldehyde), computed (gas phase, no zero-point energy; products apart; closed-shell steps only; lowest routes found; ±0.5 kcal/mol)

R = vinyl: C=CCC(=S)OC → C=CC[C]S.C=O

R,barrier / kcal/mol,reaction energy / kcal/mol
carbamoyl,88,+70
trifluoromethoxy,88,+68
methylthio,88,+73
amino,89,+73
methoxymethyl,89,+75
methoxy,89,+70
4-chlorophenyl,90,+74
isopropyl,90,+75
vinyl,90,+75
aminomethyl,92,+75